Calculated relative energies of isomers, kJ/mol (gas phase, electronic energies; best shapes found; from a machine-learned potential)

| isomer | energy |
|---|---|
| CO[C@@H]1C(=S)C(C)=C[C@H]1N | 0 |
| CO[C@@H]1C(=S)[C@H](C)[C@H]2N[C@H]21 | 71 ± 3 |
| COC1C(=[NH2+])CC(C)=C1[S-] | 100 ± 3 |
| COC1[C-]2[S+]3NC1CC23C | 205 ± 3 |

---

| isomer | energy |
|---|---|
| C[C@@H]1CCP2C[C@H]12 | 0 |
| CC1=C(C)PCC1 | 2 ± 2 |
| CC1(C)C=PCC1 | 5 ± 2 |
| C=C1PCCC1C | 21 ± 2 |
| C[C@@]12CCP[C@@H]1C2 | 42 ± 2 |
| C=C(C)C/C=P/C | 91 ± 2 |

---

| isomer | energy |
|---|---|
| O=S(=O)(O)OCCO | 0 |
| O=S(=O)([O-])[OH+]CCO | 65 ± 2 |
| O=S1(O)(O)OCCO1 | 181 ± 2 |

---

| isomer | energy |
|---|---|
| CC1=C[C@]2(F)C[C@H](O)O[C@@H]2C1 | 0 |
| CC1=C[C@](F)(O[C@H](C)O)C=C1 | 73 ± 3 |
| CC1=C[C@H](F)C(O[C@H](C)O)=C1 | 86 ± 3 |
| CC1=CC(F)=C[C@@H]1O[C@H](C)O | 91 ± 3 |
| CC1=C[C@@H](O[C@H](C)O)C(F)=C1 | 101 ± 3 |
| C=C1C[C@]2(F)[C@H](O[C@H](C)O)[C@H]12 | 234 ± 3 |

---

| isomer | energy |
|---|---|
| C=CC1(C=N)CC1 | 0 |
| [C-]#[N+]C(C)C1CC1 | 3 ± 2 |
| CC1N=CC12CC2 | 40 ± 2 |
| C/C=N/C=C1CC1 | 49 ± 2 |
| CCC1=CN=C1C | 122 ± 2 |
| CCC1=C=NC1C | 294 ± 9 |

---

| isomer | energy |
|---|---|
| CC/C(C)=C\C=C=O | 0 |
| CCC(C)C#CC=O | 70 ± 1 |
| C[C@@H]1C(=C=CO)[C@H]1C | 171 ± 1 |
| CCC1CC1=C=CO | 178 ± 1 |